Computed reactions and their energies (gas phase, electronic energies; relative to the pair in contact; products in contact; from a machine-learned potential, ±3 kJ/mol)

BrCCBr.[BH4-]

| product | reaction energy (kJ/mol) |
|---|---|
| B.CCBr.[Br-] | -73 |
| Br.C=C.[BH3-]Br | -104 |

BrCCc1ccncc1.[BH4-]

| product | reaction energy (kJ/mol) |
|---|---|
| B.CCc1ccncc1.[Br-] | -73 |
| [BH3-]C1C=NCC=C1CCBr | 9 |
| BrCC[C@]12[BH2-][C@H]1C=NC=C2.[H][H] | 116 |